Isomers by computed energy, kJ/mol (electronic energies, gas phase; best shapes found; from a machine-learned potential, ±2 kJ/mol)

| isomer | energy |
|---|---|
| C/C(P)=C(\S)C=O | 0 |
| CC(=P)C(O)C=S | 51 |
| C[C@]1(P)C(=S)[C@@H]1O | 130 |

---

| isomer | energy |
|---|---|
| O=C(OCCS)C(F)[SiH3] | 0 |
| F/C=C(\S)OCCO[SiH3] | 43 |
| OCCOC(=S)C(F)[SiH3] | 65 |
| FC([SiH3])C1(S)OCCO1 | 71 |
| OCCO/C(S)=C(/F)[SiH3] | 127 |

---

| isomer | energy |
|---|---|
| C[Si]1(F)CCOC12CC2 | 0 |
| C[Si@]12CCO[C@@]1(F)CC2 | 153 |
| C=C[Si@]1(C)CC[C@@]1(O)F | 178 |
| C=[Si]1CCOC1(F)CC | 266 |

---

| isomer | energy |
|---|---|
| C[C@H]1S[C@]1(C)[C@H](C)N | 0 |
| CC(=S)[C@H](C)[C@@H](C)N | 9 |
| C/C(S)=C(\C)C(C)N | 23 |
| C[C@H]1N[C@@]1(C)[C@H](C)S | 62 |

---

| isomer | energy |
|---|---|
| CCPC(=N)CF | 0 |
| CC/P=C(/N)CF | 1 |
| CCP/C(N)=C\F | 21 |

---

| isomer | energy |
|---|---|
| C=C1B(N)BCC(N)/C1=N\C | 0 |
| CN1CC2=C1C(N)CBB2N | 33 |
| CBB(N)C1=C(C=N)N(C)C1 | 80 |
| CN1C[C@]23B(N)BC[C@@]2(N)[C@H]13 | 92 |

---

| isomer | energy |
|---|---|
| CO/N=C(\C)CCO | 0 |
| CON/C(C)=C/CO | 72 |
| CONC1(C)CCO1 | 83 |

---

| isomer | energy |
|---|---|
| CC(C)=C=C(F)Br | 0 |
| CC1(Br)C/C1=C/F | 12 |
| CC1=C(F)C1(C)Br | 49 |
| CC(C)(Br)C#CF | 53 |
| CC(C#CF)CBr | 56 |

---

| isomer | energy |
|---|---|
| O=C1NSC(=S)C1=C=C(Cl)Br | 0 |
| OC1=NSC(=S)C1=C=C(Cl)Br | 2 |
| O=c1[nH]sc(SCl)c1C#CBr | 22 |

---

| isomer | energy |
|---|---|
| N#CC1(N)NCCS1 | 0 |
| N#CC(=N)NCCS | 10 |
| N#C/C(N)=N\CCS | 16 |
| N#C/C(N)=N/CCS | 19 |